Calculated reactions and barriers (gas phase, electronic energies; relative to separate molecules)

CC1(N)O[C:2]1=[CH2:1].FC(CP)C[SH:3] → C[C@]1(N)O[C@@H:2]1[CH2:1][S:3]C[C@@H](F)CP (addition): broken S3-H4; formed C1-S3, C2-H4; energy change -1.17 ± 0.04 eV   barrier 2.21 ± 0.10 eV

C=[C:1]=CC(C)=[C:2]=O → C=[C:1]1C=C(C)[C:2]1=O (ring closure (ring of 4)): formed C1-C2; energy change -0.62 ± 0.01 eV   barrier 1.04 ± 0.02 eV

C[C:3](=C=[O:4])[CH:2]=C=[CH2:1] → C[C:3]#C[O:4][CH2:1]C#[CH:2] ([3,3] sigmatropic shift): broken C2-C3; formed C1-O4; energy change +1.96 ± 0.01 eV   barrier 2.85 ± 0.01 eV

CC([CH:2]=C=[CH2:1])=[C:3]=[O:4] → CC1=[C:3]([OH:4])[CH:2]1C#[CH:1] (rearrangement): broken C1-H5; formed C2-C3, O4-H5; energy change +1.73 ± 0.01 eV   barrier 2.87 ± 0.01 eV

C[C@@]1(F)C[O:1][C@H:2]1[PH2:3] → CC(F)(C[OH:1])[CH:2]=[PH:3] (rearrangement): broken O1-C2, P3-H4; formed O1-H4; energy change -0.49 ± 0.02 eV   barrier 1.99 ± 0.02 eV

C[C@@:1]1(F)CO[C@H:2]1[PH2:3] → C[CH:1](F)CO[CH:2]=[PH:3] (rearrangement): broken C1-C2, P3-H4; formed C1-H4; energy change -0.23 ± 0.02 eV   barrier 3.22 ± 0.02 eV

C[C@H:1]1[C@H](O)[C:3]2=C(N2)[NH:2]1 → C[C@H:1]1[C@H](O)[C@:3]12NC2=[NH:2] ([1,3] shift of a group): broken C1-N2; formed C1-C3; energy change -1.33 ± 0.03 eV   barrier 1.94 ± 0.09 eV